Calculated reaction energies (gas phase, no zero-point energy; reactants and products apart; closed-shell steps only)

From C/C=C1\COCO1

| product | reaction energy (kcal/mol) |
|---|---|
| C=O.CC1CC1=O | 35.7 ± 0.3 |
| C=C(CC)OC=O | -15.1 ± 0.3 |
| CC#CCOCO | 22.7 ± 0.3 |

From CNCCC1C=CC(=N)O1

| product | reaction energy (kcal/mol) |
|---|---|
| CN1CC[C@@H]2OC(=N)C[C@@H]21 | -10.2 ± 0.7 |
| CN1CCC(O)C=CC1=N | 0.8 ± 0.7 |
| CNCCC(=O)CC=C=N | 20.6 ± 0.7 |
| C=CC(CCNC)OC#N | 25.7 ± 0.7 |

From C=C/C=C(/Cl)C(=O)OC(F)(F)F

| product | reaction energy (kcal/mol) |
|---|---|
| FC(F)(F)OC1=C(Cl)C=CCO1 | 11.6 ± 0.8 |

From C=CCC1=NC1.O=c1onc(O)s1

| product | reaction energy (kcal/mol) |
|---|---|
| CC(CC1=NC1)n1oc(=O)sc1=O | -32.0 ± 0.9 |
| O=c1on(CCCC2=NC2)c(=O)s1 | -29.8 ± 0.9 |
| OC1=NOC(O)(C/C=C\C2=NC2)S1 | -3.9 ± 0.9 |

From CC12[CH-][S+]1O2.OCOCC=S

| product | reaction energy (kcal/mol) |
|---|---|
| C=C1OS[C@@H]1[C@H](S)COCO | -19.1 ± 0.8 |
| CC1(S/C=C/OCO)CSO1 | -22.4 ± 0.8 |

From C#CNC(=C)N.CO/N=C(/C)F

| product | reaction energy (kcal/mol) |
|---|---|
| C#CNC(=N)CC(C)(F)NOC | -24.4 ± 0.8 |